Easiest reactions found, calculated (gas phase, no zero-point energy; products apart; closed-shell steps only; from a machine-learned potential)

C=C=CC(NC)OC=C
→ C=C(/C=C/NC)CC=O: ΔE = -1.50 ± 0.03 eV; barrier 1.16 ± 0.03 eV  ([3,3] sigmatropic shift)
→ C=C=C/C=N/C.CC=O: ΔE = -0.01 ± 0.03 eV; barrier 1.30 ± 0.03 eV  (loss of acetaldehyde)
→ C=C=C=CNC.CC=O: ΔE = 0.52 ± 0.03 eV; barrier 1.89 ± 0.03 eV  (loss of acetaldehyde)

CCC1=COCCCN1
→ CCC1(C=O)CCCN1: ΔE = -0.63 ± 0.03 eV; barrier 2.41 ± 0.09 eV  ([1,3] shift of a group)
→ C=CCOCC(=N)CC: ΔE = 0.47 ± 0.03 eV; barrier 2.70 ± 0.03 eV
→ C=CCN/C(=C\O)CC: ΔE = 0.38 ± 0.03 eV; barrier 3.11 ± 0.03 eV
→ C=CCO/C=C(\N)CC: ΔE = 0.53 ± 0.03 eV; barrier 3.12 ± 0.03 eV
→ C=N/C(=C\OCC)CC: ΔE = 0.65 ± 0.03 eV; barrier 4.60 ± 0.03 eV